[1,3] hydrogen shift, calculated (electronic energies, gas phase; closed-shell steps only; machine-learned potential, ±2 kJ/mol)

barrier, reaction energy in kJ/mol
CC(=S)/C(N)=N\N → CC(=S)C(=N)NN: 203, 0
C/C(CCN=O)=N/N → C/C(C/C=N/O)=N/N: 255, -70
CC(=O)[OH+]CCN → CC(=[OH+])OCCN: 121, -105
CNC(N)=C=C(Cl)N=O → C/N=C(N)/C=C(\Cl)N=O: 149, -95
N=C=NCc1ccncc1 → N=C=N/C=C1\C=CN=CC1: 379, 104